Isomers by computed energy, eV (electronic energies, gas phase; best shapes found; machine-learned potential, ±0.03 eV)

| isomer | energy |
|---|---|
| C=C(C(=O)O)C(O)=S | 0.00 |
| O=C(O)SCC#CO | 1.66 |
| C=C=C(O)OC(=O)S | 1.83 |
| C=C=C(O)OC(O)=S | 2.21 |
| C#C[C@]1(O)O[C@]1(O)S | 2.92 |

| isomer | energy |
|---|---|
| C[C@H]1N[C@@H](C)O[C@]1(F)Cl | 0.00 |
| C=CN[C@H](C)[C@@](O)(F)Cl | 0.60 |
| C=C[C@@](F)(Cl)O[C@H](C)N | 0.69 |
| C=CO[C@](F)(Cl)[C@@H](C)N | 0.98 |
| C/C(NC(C)O)=C(/F)Cl | 1.02 |
| C/C=[NH+]/[C-](C)C(O)(F)Cl | 1.56 |

| isomer | energy |
|---|---|
| CC/C(C)=C(\O)C[SiH2]C | 0.00 |
| CC/C(C)=C(\OC)[SiH2]C | 0.74 |
| CC/C(C)=C(/C[SiH3])OC | 1.05 |

| isomer | energy |
|---|---|
| CC(C#N)/C=C\C(=O)Cl | 0.00 |
| C/C=C(Cl)/N=C/C=C=O | 0.95 |
| C[C@H]1C(Cl)=N[C@@H]1C=C=O | 1.41 |
| CC1=C(Cl)N2C(=O)CC12 | 1.54 |
| C[C@@]12C(Cl)=N[C@@H]1[C@@H]2C=O | 2.27 |
| C#CO[C@]1(Cl)N=C[C@H]1C | 3.32 |

| isomer | energy |
|---|---|
| C=C1C=N[C@@]2(C)[C@@H]1[C@H]2C | 0.00 |
| C=C=CC(C)(C=C)N=C | 1.56 |
| C#C[C@H]1[C@@H](C)[C@@]1(C)N=C | 1.70 |

| isomer | energy |
|---|---|
| CC(C)(C)NCC(=O)O | 0.00 |
| CC1(C)CC(O)(O)CN1 | 0.39 |
| CC(C)(C)NC=C(O)O | 0.87 |
| CC(C)(C)N1CC1(O)O | 1.58 |